Computed reactions, easiest found (gas phase, no zero-point energy; products apart, ions in contact)

Start: CC(C)/C=C/P

| product | barrier (kcal/mol) | reaction energy (kcal/mol) |
|---|---|---|
| CC(C)C1CP1 | 52 ± 2 | -5 ± 1 |
| CC(C)CC=P | 60 ± 1 | -1 ± 1 |
| CC(C)=CC=P.[H][H] | 71 ± 1 | +27 ± 1 |

Start: [NH+]#CCC(F)(F)F

| product | barrier (kcal/mol) | reaction energy (kcal/mol) |
|---|---|---|
| N=C(F)C[C+](F)F | 43 ± 1 | +37 ± 1 |
| F.N#CC[C+](F)F | 52 ± 1 | +39 ± 1 |
| F.[NH+]#CC=C(F)F | 62 ± 1 | +13 ± 1 |
| C=C=[NH+]C(F)(F)F | 76 ± 1 | +19 ± 1 |
| [NH+]#CC(F)(F)CF | 78 ± 1 | +30 ± 1 |
| [NH2+]=C=CC(F)(F)F | 95 ± 1 | +15 ± 1 |

Start: [NH+]#CCC1CO1

| product | barrier (kcal/mol) | reaction energy (kcal/mol) |
|---|---|---|
| N#CCC1C[OH+]1 | 23 ± 1 | +4 ± 1 |
| N=C1C[CH+]CO1 | 27 ± 1 | +13 ± 1 |
| [NH+]#C/C=C/CO | 40 ± 1 | -19 ± 1 |
| [CH2-]/[O+]=C\CC#[NH+] | 59 ± 2 | +44 ± 1 |
| CC(=O)CC#[NH+] | 65 ± 2 | -28 ± 1 |